Isomers, calculated energies in kcal/mol (gas phase, no zero-point energy; best shapes found)

isomer,energy
CC1=CN(C)[SiH2]C(C)(C)N1,0.0
C/N=C(/[SiH2]C(C)C)C(C)=N,24.2 ± 0.7
CN=C=C(C)NC(C)(C)[SiH3],50.3 ± 0.7

isomer,energy
C=C=C1CCC(C)CC1,0.0
C=CC(=C)CCC(=C)C,7.2 ± 0.4
C=CC(C)CCC#CC,19.9 ± 0.4

isomer,energy
CCC(=C=CF)C(C)=S,0.0
C#C/C(=C\C)C(C)(F)S,0.3 ± 0.6
C#C[C@]1(CC)S[C@]1(C)F,1.3 ± 0.6
C#CC(S)(CC)C(=C)F,8.2 ± 0.6
CCC1=C=CSC1(C)F,24.2 ± 2.1
C#C[C-](CC)/[S+]=C(\C)F,40.4 ± 0.6

isomer,energy
O=C=CC1=CC(CS)=CC1,0.0
C=C1[C@H]2C(=O)C=C(CS)[C@@H]12,15.6 ± 0.7
O=C1CC2=C/C(=C\S)C1C2,38.5 ± 0.7
O=C1CC2=C[C@]3(CS3)[C@@H]1C2,41.0 ± 0.7
O=C1C=C2C=C(CS)C1C2,53.4 ± 0.7
O=C1CC2=CC1C(CS)=C2,59.8 ± 0.7
OC1=CC2=C/C(=C\S)C1C2,64.9 ± 0.7
OC1=C[C@]23C=C(CS)[C@]12C3,72.9 ± 0.7

isomer,energy
C/C(Br)=C/NN,0.0
CC(Br)C1NN1,6.2 ± 0.4
CC(Br)/C=[NH+]/[NH-],13.3 ± 0.4

isomer,energy
CC(N)PCC(=O)O,0.0
CC1NC(O)(O)CP1,5.5 ± 0.6
CC(N)PC=C(O)O,17.8 ± 0.6
CC(N)P1CC1(O)O,29.0 ± 0.6

isomer,energy
C/C(CBr)=[N+](\C)[O-],0.0
CC(C)(CBr)N=O,1.4 ± 0.5
CCC(C)(Br)N=O,1.7 ± 0.5
CC(C)(Br)CN=O,2.4 ± 0.5

isomer,energy
CC(F)(CBr)CC(=O)N=N,0.0
CC(F)(CBr)CC1=NNO1,35.5 ± 0.7
CC(F)(CBr)CC#[N+]N[O-],79.2 ± 0.7

isomer,energy
CCC(=O)/C(=C(\C)F)N(C)C,0.0
C=C(F)/C(=C(\O)CC)N(C)C,10.3 ± 0.8
CCC1=C(N(C)C)C(C)(F)O1,15.6 ± 0.8

isomer,energy
COC1=CCCO1,0.0
C/C=C(\C=O)OC,3.5 ± 0.3
C=CC(=O)COC,4.4 ± 0.3
C=CC1(OC)CO1,23.1 ± 0.3